Computed barriers and reaction energies (electronic energies, gas phase; products apart; machine-learned potential, ±0.6 kcal/mol)

C=C(CC)[CH:1]1[O:2][C:3](=S)[O:4]1>>C=C(CC)[CH:1]=[O:2].S=[C:3]=[O:4]
broken C1–O4, O2–C3
ΔE -25 kcal/mol, barrier 28 kcal/mol